Calculated reaction path (electronic energies, gas phase; machine-learned potential, ±3 kJ/mol)

CCC/N=C(\C)CCC → C=C.C=NC(C)CCC (loss of ethylene)

Start (Å)
C 0.03 3.15 0.97
C 0.96 2.90 -0.21
C 0.60 1.63 -0.97
N 0.86 0.47 -0.14
C -0.08 -0.33 0.18
C -1.53 -0.18 -0.23
C 0.29 -1.53 1.01
C 0.72 -2.72 0.14
C -0.38 -3.27 -0.75
H -1.00 3.29 0.64
H 0.05 2.31 1.66
H 0.32 4.04 1.53
H 0.91 3.74 -0.90
H 1.99 2.82 0.14
H -0.43 1.70 -1.32
H 1.24 1.55 -1.84
H -1.64 -0.20 -1.32
H -2.14 -0.97 0.19
H -1.93 0.78 0.11
H 1.13 -1.24 1.65
H -0.54 -1.83 1.64
H 1.09 -3.51 0.79
H 1.57 -2.40 -0.47
H -0.04 -4.13 -1.32
H -0.72 -2.52 -1.47
H -1.25 -3.58 -0.16

Saddle point (Å), 257 kJ/mol above the start
C 0.05 2.51 1.06
C 0.67 2.98 -0.10
C 0.82 1.36 -1.47
N 1.01 0.36 -0.64
C -0.05 0.01 0.14
C -1.47 0.08 -0.41
C 0.26 -1.14 1.10
C 0.68 -2.44 0.41
C -0.39 -3.07 -0.47
H -0.99 2.73 1.23
H -0.04 1.09 0.85
H 0.65 2.39 1.96
H 0.09 3.57 -0.80
H 1.73 3.17 -0.09
H -0.16 1.57 -1.91
H 1.67 1.70 -2.05
H -1.54 -0.44 -1.36
H -2.17 -0.37 0.29
H -1.78 1.12 -0.57
H 1.07 -0.82 1.75
H -0.61 -1.32 1.73
H 0.98 -3.15 1.18
H 1.57 -2.23 -0.19
H -0.06 -4.04 -0.84
H -0.61 -2.44 -1.33
H -1.32 -3.22 0.09

Product (Å), +134 kJ/mol from the start
C -0.67 3.64 1.60
C -0.10 3.57 0.40
C 0.97 0.65 -1.71
N 1.22 0.33 -0.51
C 0.13 -0.07 0.38
C -1.28 -0.01 -0.18
C 0.51 -1.42 1.00
C 0.95 -2.53 0.04
C -0.09 -2.99 -0.97
H -1.63 4.10 1.75
H 0.18 0.66 1.20
H -0.18 3.22 2.47
H -0.59 3.99 -0.47
H 0.86 3.10 0.25
H -0.03 0.66 -2.14
H 1.79 0.94 -2.35
H -1.44 -0.66 -1.03
H -1.98 -0.31 0.60
H -1.54 1.01 -0.47
H 1.33 -1.25 1.69
H -0.34 -1.77 1.59
H 1.25 -3.38 0.65
H 1.84 -2.19 -0.49
H 0.23 -3.91 -1.46
H -0.25 -2.25 -1.75
H -1.05 -3.18 -0.50

Bond lengths, start to saddle to product (Å; atoms in order): C1–H11 1.09, 1.44, 3.12; C2–C3 1.52, 2.12, 3.76; C5–H11 3.03, 1.29, 1.09